Computed reactant, transition state and product (gas phase, no zero-point energy; machine-learned potential, ±1.4 kcal/mol)

O=NC1(F)CCCN1 → F.O=NC1=NCCC1 (loss of hydrogen fluoride)

Start (Å)
O 1.323 1.978 -1.525
N 1.599 0.811 -1.467
C 0.992 0.085 -0.283
F 2.118 -0.504 0.285
C 0.219 0.884 0.751
C -1.211 0.337 0.656
C -1.002 -1.071 0.112
N 0.092 -0.845 -0.828
H 0.663 0.674 1.721
H 0.290 1.950 0.555
H -1.789 0.918 -0.061
H -1.730 0.349 1.611
H -1.872 -1.468 -0.406
H -0.724 -1.763 0.915
H 0.527 -1.649 -1.254

Saddle point (Å), 42.4 kcal/mol above the start
O 2.341 1.695 -0.748
N 1.765 0.756 -1.271
C 0.665 0.294 -0.461
F 2.474 -1.025 -0.594
C -0.061 1.102 0.554
C -1.378 0.325 0.707
C -1.046 -1.087 0.202
N 0.096 -0.840 -0.676
H 0.558 1.090 1.455
H -0.171 2.139 0.252
H -2.142 0.770 0.073
H -1.746 0.314 1.728
H -1.856 -1.556 -0.349
H -0.727 -1.755 1.001
H 0.721 -1.537 -1.093

Product (Å), 1.7 kcal/mol from the start
O 2.222 2.109 -0.597
N 1.929 0.985 -0.947
C 0.730 0.517 -0.282
F 1.259 -2.795 -1.900
C -0.100 1.320 0.676
C -1.333 0.412 0.798
C -0.828 -0.956 0.305
N 0.369 -0.682 -0.502
H 0.443 1.435 1.615
H -0.311 2.317 0.300
H -2.123 0.772 0.142
H -1.728 0.368 1.809
H -1.548 -1.501 -0.300
H -0.521 -1.614 1.120
H 1.029 -2.000 -1.455

Changing bonds at start, saddle and product (Å; atoms numbered as listed): C3-F4 1.39, 2.24, 3.72; N8-H15 1.01, 1.03, 1.76; F4-H15 2.49, 1.89, 0.94